[2,3] sigmatropic shift: 4 computed examples (gas phase, no zero-point energy; closed-shell steps only; ±3 kJ/mol)

(reaction energy; kJ/mol)
- CCN(S)n1cc([SiH3])oc1=S → CC/N=[SH]\Sc1ncc([SiH3])o1: 25
- C=C(C#CBr)OSNC → C[NH+]([S-])CC(=O)C#CBr: -3
- O=[N+]([O-])C1C=CC=C1 → O=NOC1C=CC=C1: 9
- C=C(C#N)SC#N → [C-]#[N+]CC(=S)C#N: 81